CC(=O)NCC#N with 6 partners: lowest calculated barriers found (gas phase, electronic energies; relative to separate molecules; machine-learned potential, ±0.7 kcal/mol)

nitrone: CC(=O)NCC1=NCN(C)O1, barrier 11 kcal/mol, ΔE -27 kcal/mol
acetic acid: CC(=O)NCC(=N)OC(C)=O, barrier 21 kcal/mol, ΔE -6 kcal/mol
methyl vinyl ether: COC(C)O/C(C)=N\CC#N, barrier 39 kcal/mol, ΔE -5 kcal/mol
ammonia: CC(N)(O)NCC#N, barrier 41 kcal/mol, ΔE +5 kcal/mol
methanethiol: CSC(=N)CNC(C)=O, barrier 46 kcal/mol, ΔE -13 kcal/mol
methanol: COC(=N)CNC(C)=O, barrier 50 kcal/mol, ΔE -17 kcal/mol